Computed reactions, easiest found (gas phase, electronic energies; reactants and products apart; closed-shell steps only; machine-learned potential)

Start: C=C[C@H]1C=CCC[C@H]1C(=O)OC

| product | barrier (kcal/mol) | reaction energy (kcal/mol) | kind |
|---|---|---|---|
| C=C[C@@H]1[C@H]2CC=C[C@@H]1O[C@H]2OC | 81.9 ± 0.5 | 21.1 ± 0.5 |  |


Start: COC(C)(C)C(C)(C)F

| product | barrier (kcal/mol) | reaction energy (kcal/mol) | kind |
|---|---|---|---|
| C=C(C)C(C)(C)OC.F | 60.2 ± 0.6 | 16.7 ± 0.6 | loss of hydrogen fluoride |
| C=C(C)C(C)(C)F.CO | 67.6 ± 0.6 | 17.8 ± 0.6 | loss of methanol |
| C.C=C(OC)C(C)(C)F | 91.7 ± 2.1 | 17.0 ± 0.6 | loss of methane |
| C.CC(=O)CC(C)(C)F | 99.0 ± 2.1 | -5.9 ± 0.6 | loss of methane |


Start: C#COC(C)N.NOC1(S)CO1

| product | barrier (kcal/mol) | reaction energy (kcal/mol) | kind |
|---|---|---|---|
| C[C@H](N)O[C]CS[C@@]1(ON)CO1 | 40.0 ± 1.0 | 0.6 ± 0.8 | addition |